Addition, calculated (gas phase, electronic energies; relative to separate molecules; closed-shell steps only)

(barrier, reaction energy; kJ/mol)
- C#CC(=N)SC.C1CP2OC12 → CSC(N)=C=C[C@@H]1CP2O[C@H]12: 253 ± 3, -86 ± 3
- C=C(CN)OC.C=CSSCC → C=C(CNCCSSCC)OC: 189 ± 4, -67 ± 4
- N/C=C(\Cl)CS.N=C(N)C(O)F → N/C(N[C@@H](N)[C@H](Cl)CS)=C(/O)F: 215 ± 4, -4 ± 4
- N=CC(N)(O)Cl.NS/C(N)=C/O → NS/C(N)=C/O[C@@H](N)[C@](N)(O)Cl: 165 ± 4, -59 ± 4
- C/C(=C\N)CBr.OC=C=CS → CC(CN)(CBr)/C(C=S)=C/O: 128 ± 3, -176 ± 3
- C#COC=C=C.C/C(O)=C(/O)F → C=C=COC(=C)O/C(C)=C(\O)F: 163 ± 4, -179 ± 4
- CC(N)=C=C=S.Oc1n[nH]nc1F → C=C(N)C(=C=S)C1(O)NNN=C1F: 185 ± 4, 46 ± 4
- O=c1o[nH]cc1F.OC(=S)N=S → O=c1o[nH]c(S/N=C(/O)S)c1F: 42 ± 9, -162 ± 9
- C#CCSN=C.C=C1CCP1 → C=NSCC(=C)CC1=PCC1: 106 ± 3, -189 ± 3
- CC(=N)SP.CC1ON=C1Cl → C/C(=N\[C@@]1(Cl)NO[C@H]1C)SP: 187 ± 3, -54 ± 3
- CC(C)(C)O.NCOC#CO → CC(C)(C)OC([C]O)OCN: 215 ± 3, -24 ± 3
- C1=C2CP12.CP1COC1=S → CP1CO[C@@H]1S[C@@H]1C2=CP21: 72 ± 3, -26 ± 3
- CC1(OP)CO1.O=C=CC=S → C[C@@]1(OP[C@H](C=O)C=S)CO1: 137 ± 3, -93 ± 3
- CC1=CC1NN.CONC#CCl → CON=C=C(Cl)[C@@H]1[C@@H](C)[C@H]1NN: 71 ± 4, -294 ± 4
- C=C(Cl)C(F)=S.O=CNC(=O)F → C=C(Cl)C(F)(S)O/C(F)=N\C=O: 224 ± 4, 90 ± 4
- C=NC(C)C.S=C=C1CCC1 → CC(C)NCC(=S)C1=CCC1: 160 ± 3, -106 ± 3
- CC1OC=C1Cl.N#CC(Br)Br → C[C@@H]1OC[C@]1(Cl)N=C=C(Br)Br: 175 ± 3, -15 ± 3
- CC(C)(Br)C1=NNO1.ON1C=CN1 → CC(C)(Br)[C@@H]1ONN1[C@H]1C=NN1O: 191 ± 4, -56 ± 4
- C=C(C)PCBr.OCO → CC(COCO)PCBr: 240 ± 3, -49 ± 3
- C=CNC1CC1.NC(=O)ONO → CC(NC1CC1)N(O)OC(N)=O: 166 ± 4, -86 ± 4
- N/C=C(\Cl)CS.N=C(N)C(O)F → N/C(=N\[C@@H](N)[C@H](Cl)CS)[C@@H](O)F: 221 ± 4, -73 ± 4
- C=C1CC(F)O1.CCN=C=S → C/C=N\C(=S)[C@@]1(C)C[C@H](F)O1: 179 ± 3, -55 ± 3
- CC=C=C(C)Cl.OCCC(=S)Cl → C=C(Cl)/C(=C\C)SC(Cl)CCO: 86 ± 4, -131 ± 4
- CC(=O)CSN.CC1(C)CCP1 → CC(CSN)OP1CCC1(C)C: 199 ± 4, -99 ± 4
- CC=C=CNO.N=C=CN=O → C/C=C(\C=N\O)ONC=C=N: 78 ± 3, -163 ± 3